Calculated reactions, lowest barriers found (electronic energies, gas phase; reactants and products apart; closed-shell steps only; from a machine-learned potential)

product, reaction energy, barrier (kcal/mol)

Start: COCC(=O)OC(C)=O.NO
CC(=O)O.COCC(=O)ON	-12.4 ± 0.8	31.5 ± 0.8
COCC(O)(ON)OC(C)=O	-11.6 ± 0.8	34.0 ± 0.8


Start: CC#CCF.CN=[N+]=[N-]
Cc1nnn(C)c1CF	-70.1 ± 0.7	18.9 ± 0.6
Cc1c(CF)nnn1C	-71.3 ± 0.7	20.4 ± 0.6
C=C=C(CF)/[N+]([NH-])=N/C	7.2 ± 0.6	49.4 ± 0.6
CN[N+](=[N-])C(C)=C=CF	19.6 ± 0.6	53.5 ± 0.6


Start: C=C=C=C(Cl)Cl.CC1=NC1=N
C#CC(=C(Cl)Cl)C1(C)NC1=N	-34.9 ± 0.8	21.2 ± 0.8


Start: C/C=C/C1[BH2-][OH+]1
C/C=C/CBO	-54.8 ± 0.4	18.5 ± 0.5
CC[C@H]1[C@@H]2[BH2-][O+]21	9.9 ± 0.4	59.0 ± 0.4


Start: CC(C)(C)CF.P
CC(C)(C)C[PH3]F	-10.5 ± 0.5	66.8 ± 0.5
CC(C)(C)C.FP	-18.8 ± 0.5	84.6 ± 0.5


Start: CC(C)(C)C(=O)CC(=O)S
C=C(O)C(C)(C)C.O=C=S	3.1 ± 0.7	24.5 ± 0.7
CC(C)(C)C(=O)CC(O)=S	2.6 ± 0.7	33.3 ± 0.7
CC(C)(C)/C(O)=C/C(=O)S	-3.4 ± 0.7	58.7 ± 0.7


Start: FCc1ccc(Cl)cc1.c1cc[nH]c1
FCC1=C[C@H]2C(Cl)=C[C@@H]1[C@H]1NC=C[C@H]12	19.3 ± 1.0	42.3 ± 1.0
FC[C@@]12C=C[C@@](Cl)(C=C1)[C@H]1NC=C[C@H]12	20.5 ± 1.0	42.8 ± 1.0
FCC1=C[C@H]2C(Cl)=C[C@@H]1[C@H]1C=CN[C@H]12	20.1 ± 1.0	43.9 ± 1.0
FC[C@H]1C=CC(Cl)=C[C@@H]1[C@H]1C=CN=C1	26.7 ± 1.0	62.8 ± 1.0


Start: C=[N+]=[N-].FCCc1ccccc1
FCCC1=CC=C[C@H]2CN=N[C@@H]12	-4.4 ± 0.8	26.3 ± 0.8